[4+2] cycloaddition, calculated (gas phase, electronic energies; relative to separate molecules; closed-shell steps only; ±4 kJ/mol)

reaction energy, barrier in kJ/mol
- CC1=NCC=N1.F/C(Br)=C\C=S → C[C@@]12N=CCN1[C@@](F)(Br)C=CS2: -127, 56
- C#CC(Br)=C=C.CC(=N)C(C)Cl → C=C1N[C@@](C)([C@H](C)Cl)C=C=C1Br: -118, 75
- Cc1[nH]cnc1Br.S/C=C1/C[SiH2]1 → C[C@@]12N[C@@H](N=C1Br)[C@@]1(C[SiH2]1)[C@@H]2S: -63, 79
- C/C(N)=C\C=N.FC1=CC(Cl)O1 → C[C@@]1(N)C=CN[C@@]2(F)O[C@@H](Cl)[C@H]21: -206, 87
- CC1=NCC=N1.F/C(Br)=C\C=S → CC1=N[C@@H]2CN1[C@@H](C=S)[C@]2(F)Br: -47, 122
- FC(F)=C=C=S.O=C=NN1CC1 → O=C1N(N2CC2)SC#CC1(F)F: 100, 216